Calculated reactions (electronic energies, gas phase; relative to separate molecules; ±2 kJ/mol)

**C=CCC.CNC**
1. CCC(C)N(C)C; Ea = 197 kJ/mol  (addition)
2. CCCCN(C)C; Ea = 211 kJ/mol  (addition)